Computed activation energies (electronic energies, gas phase)

Reactions of B[C@H]1C[C@]1(C)/N=C/Cl
1. B/C=C/C(C)=N\CCl; activation energy 45.9 ± 0.6 kcal/mol


Reactions of C#CSC(O)(C=C)CCN
1. NCC/C(O)=C/CC=C=S; activation energy 20.4 ± 0.7 kcal/mol
2. C=C=S.C=CC(=O)CCN; activation energy 26.4 ± 0.7 kcal/mol
3. C=C/C(O)=C\CN.C=C=S; activation energy 38.8 ± 0.7 kcal/mol
4. C#CS.C=CC(=O)CCN; activation energy 39.3 ± 0.7 kcal/mol
5. C#C[S-].C=C/C(O)=C/C[NH3+]; activation energy 64.8 ± 0.7 kcal/mol


Reactions of CC1(C)C=C(O)C1
1. C=C(O)C=C(C)C; activation energy 37.8 ± 0.3 kcal/mol
2. CC(C)(C)C=C=O; activation energy 74.2 ± 0.3 kcal/mol
3. CC1(C)[C@H]2[C@@H](O)[C@H]21; activation energy 87.2 ± 0.3 kcal/mol


Reactions of C=C(COCN)SCC
1. C=C(C)SCC.NC=O; activation energy 45.8 ± 0.6 kcal/mol
2. C=C.CC(=S)COCN; activation energy 47.3 ± 0.6 kcal/mol
3. CCSC1(C)COCN1; activation energy 56.9 ± 0.6 kcal/mol
4. C=C(CO)SCC.C=N; activation energy 58.1 ± 0.6 kcal/mol
5. CCSC1CNCOC1; activation energy 58.3 ± 0.6 kcal/mol
6. C=C(C=O)SCC.CN; activation energy 65.3 ± 0.6 kcal/mol
7. C=C(CN)SCC.C=O; activation energy 75.2 ± 0.6 kcal/mol